Isomers, calculated energies in kcal/mol (gas phase, electronic energies; best shapes found)

BN[C@H]1OCCC[C@]1(F)NN  0.0
BNC(OCCC)/C(F)=N\N  17.2 ± 0.8
BNCOCCC/C(F)=N\N  17.4 ± 0.8
B/N=C\OCCCC(F)NN  20.9 ± 0.8
B/N=C\C(F)(CCCO)NN  25.4 ± 0.8

CN1CCC[SiH2]O1  0.0
C=NCCC(O)[SiH3]  17.0 ± 0.5
CN1CCC([SiH3])O1  41.5 ± 0.5

C=CC1CONS1  0.0
C=CC(=C)SNO  6.8 ± 0.5
C/C=C\CON=S  10.9 ± 0.5
C=CC(C[O-])[S+]=N  32.9 ± 2.1

C#C[C@](C)(N)[C@@H]1CS1  0.0
C=CSC=C=C(C)N  0.2 ± 0.6
C#CC(C)(N)/C=C\S  4.7 ± 0.6
C#CC(C)(N)C(=C)S  5.2 ± 0.6
C[C@]1(N)C2=CSC[C@H]21  7.1 ± 0.6
C#CC(C)(N)C1[CH-][SH+]1  59.8 ± 0.6

CC(O)/C=C/NC=O  0.0
CC(O)/C=C/N=C/O  10.1 ± 0.6
C[C@H]1O[C@H]1C/N=C/O  24.6 ± 0.6
C[C@H](O)[C@H]1C=N[C@@H]1O  27.5 ± 0.6

N#C[C@]12CNC[C@H]1S2  0.0
N#CC(=S)CCC=N  10.4 ± 0.6
C=C(C#N)S/C=N/C  16.7 ± 0.6
C=CNCC(=S)C#N  19.0 ± 0.6
C=NCSC(=C)C#N  21.4 ± 0.6
C=C(C#N)SC1CN1  29.6 ± 0.6
N=C=C1C[C@H]2N[C@H]2S1  33.2 ± 0.6
N=C=C1CN2CC2S1  39.7 ± 0.6
C=C(C#N)S/C=[NH+]/[CH2-]  44.9 ± 0.6